Calculated barriers (gas phase, no zero-point energy; closed-shell steps only; from a machine-learned potential)

Start: C#CC1(CC)CC1

| product | barrier (kcal/mol) | kind |
|---|---|---|
| C=C.C=C=C1CC1 | 65.7 ± 0.4 | loss of ethylene |
| C=C1[C@@H]2C[C@@]12CC | 90.2 ± 2.0 |  |

Start: C=CC([O-])(C=C)CC

| product | barrier (kcal/mol) | kind |
|---|---|---|
| [CH-]=CC(O)(C=C)CC | 21.1 ± 0.3 | [1,4] hydrogen shift |
| C=[C-]C(O)(C=C)CC | 37.7 ± 0.3 | [1,3] hydrogen shift |
| C=C.C=C/C([O-])=C\C | 40.7 ± 0.4 | loss of ethylene |
| C=CC(O)(C=C)[CH-]C | 43.7 ± 0.3 | [1,3] hydrogen shift |
| CC[C@@]1([O-])[C@@H]2CC[C@@H]21 | 59.6 ± 0.4 |  |
| C=CC1(C=C)CO1.[CH3-] | 73.9 ± 0.3 |  |

Start: NC(=O)N1C=CCC1

| product | barrier (kcal/mol) | kind |
|---|---|---|
| N=C(O)N1C=CCC1 | 46.1 ± 0.6 | [1,3] hydrogen shift |
| N=C([O-])[NH+]1C=CCC1 | 49.2 ± 0.6 | [1,3] hydrogen shift |
| C1=NCCC1.N=C=O | 64.2 ± 0.6 | loss of isocyanic acid |
| N[C@@]1(O)[C@@H]2C=CCN21 | 72.8 ± 0.6 |  |
| C1=CCN=C1.NC=O | 73.6 ± 0.6 |  |

Start: C[C@@H]1NOC2=C[C@@]21F

| product | barrier (kcal/mol) | kind |
|---|---|---|
| C[C@@H]1N[C@]1(F)C=C=O | 7.4 ± 0.6 |  |

Start: C#CC(S)(CO)ON=C

| product | barrier (kcal/mol) | kind |
|---|---|---|
| O=NCC=C=C(S)CO | 36.4 ± 0.6 | [3,3] sigmatropic shift |
| C=C=C(S)ON=C.C=O | 49.1 ± 0.6 | loss of formaldehyde |
| C#CC(=S)CO.CN=O | 52.5 ± 0.7 |  |
| C#C/C(S)=C/O.CN=O | 57.9 ± 0.6 |  |

Start: O=C1C=C(S)C1C(O)(O)Cl

| product | barrier (kcal/mol) | kind |
|---|---|---|
| Cl.O=C(O)C1C(=O)C=C1S | 28.6 ± 0.7 | loss of hydrogen chloride |
| O.O=C(Cl)C1C(=O)C=C1S | 47.2 ± 0.7 | loss of water |
| O=C(O)Cl.O=C1C=C(S)C1 | 48.2 ± 0.7 |  |
| O=C(C=C=S)CC(O)(O)Cl | 71.1 ± 0.7 |  |
| OC1=CC(=S)C1C(O)(O)Cl | 73.4 ± 0.7 | [1,5] hydrogen shift |

Start: CCCC1(NCF)CO1

| product | barrier (kcal/mol) | kind |
|---|---|---|
| CCC/C(CO)=N\CF | 33.0 ± 0.6 |  |
| CCCC(C=O)NCF | 36.5 ± 0.6 |  |
| C=NC1(CCC)CO1.F | 42.7 ± 0.6 | loss of hydrogen fluoride |
| CCC/C(CO)=N/CF | 55.9 ± 0.6 |  |
| CCC/C(=N/CF)OC | 86.8 ± 0.6 |  |

Start: C#C[C@@H]1CC[C@@H]1C=O

| product | barrier (kcal/mol) | kind |
|---|---|---|
| C1=CCC/C=C\OC=1 | 35.0 ± 0.3 | [3,3] sigmatropic shift |
| C1=CCC/C=C/OC=1 | 43.9 ± 0.3 | [3,3] sigmatropic shift |
| C=C=CCCC=C=O | 54.1 ± 0.4 |  |

Start: CCC1(N)NCN(CN)B1C

| product | barrier (kcal/mol) | kind |
|---|---|---|
| CCC1=NCN(CN)B1C.N | 52.5 ± 0.8 | loss of ammonia |
| CCC(=N)B(C)N(CN)CN | 55.4 ± 0.8 |  |
| C=N.CCC1(N)NCNB1C | 75.8 ± 0.8 |  |

Start: CCCC(=O)C(C)(O)O

| product | barrier (kcal/mol) | kind |
|---|---|---|
| CCCC(=O)C(C)=O.O | 43.8 ± 0.4 | loss of water |
| C=C(O)C(=O)CCC.O | 63.0 ± 0.4 | loss of water |
| CC/C=C(\O)C(C)(O)O | 76.3 ± 0.4 | [1,3] hydrogen shift |

Start: C=N[C@@H](C)[C@H](C)C(=C)Br

| product | barrier (kcal/mol) | kind |
|---|---|---|
| C/C=N\CC/C(Br)=C/C | 41.9 ± 0.6 | [3,3] sigmatropic shift |
| C/C=N/C.C=CC(=C)Br | 54.8 ± 0.6 |  |
| C/C=C(/C)Br.C=CN=C | 59.4 ± 0.6 |  |
| C/C=N\C.C=CC(=C)Br | 59.7 ± 0.6 |  |
| C=CC(C)C(=C)Br.C=N | 71.6 ± 0.6 |  |

Start: C[C@@H]1C[C@H](O)N=CN1C#CN

| product | barrier (kcal/mol) | kind |
|---|---|---|
| CC(CC=O)N(C#CN)C=N | 43.5 ± 0.8 |  |